Calculated relative energies of isomers, kcal/mol (electronic energies, gas phase; best shapes found; ±0.5 kcal/mol)

isomer,energy
OC1CCCC=N1,0.0
N=CCC/C=C\O,12.5
N=CCC/C=C/O,19.5
C=CNC(O)C=C,23.6
C=CN1[C@@H](C)[C@H]1O,35.3

isomer,energy
CCC1=C(Br)CNC1,0.0
CC[C@]1(Br)C=N[C@H]1C,12.2
CC[C@@](C)(Br)[C@@H]1C=N1,25.7
CC[C@]1(Br)CN2C[C@H]21,27.8